Computed activation energies (gas phase, no zero-point energy; closed-shell steps only)

BCOCSC#CCO

| product | barrier (kJ/mol) |
|---|---|
| BCOCS/C=C1\CO1 | 329 ± 3 |

* * *

C[C@@H]1[C@@H](F)[C@]1(C)P

| product | barrier (kJ/mol) |
|---|---|
| CC(=P)C(C)CF | 243 ± 2 |

* * *

C=C(F)C(=C)SCN

| product | barrier (kJ/mol) |
|---|---|
| C=C(F)C(C)=S.C=N | 157 ± 2 |
| C=C(F)C(=C)S.C=N | 180 ± 2 |
| NCSC1=C(F)CC1 | 182 ± 2 |
| C=C=C(C)F.NC=S | 223 ± 2 |
| C=C(N)C(=C)F.C=S | 236 ± 2 |
| C/C(F)=C1/CNCS1 | 249 ± 2 |
| C=C1SCNC1(C)F | 273 ± 2 |

* * *

CC1=C(C(=S)CF)OCCO1

| product | barrier (kJ/mol) |
|---|---|
| C=C1OCCO/C1=C(/S)CF | 119 ± 3 |
| CC1=C(/C(S)=C\F)OCCO1 | 225 ± 3 |
| C=COC(C)C(=O)C(=S)CF | 314 ± 3 |

* * *

C=C1N[C@@H](O)C(C)(C)[C@@H]1O

| product | barrier (kJ/mol) |
|---|---|
| C=C(N)C(O)C(C)(C)C=O | 180 ± 3 |
| CC(=N)C(O)C(C)(C)C=O | 237 ± 3 |
| C=C1N=CC(C)(C)C1O.O | 251 ± 3 |

* * *

C=CC(C)=C=C(CC)SC

| product | barrier (kJ/mol) |
|---|---|
| C=CC(C)C#CCC.C=S | 202 ± 3 |
| C=C.C=CC(C)C#CSC | 278 ± 3 |
| C/C=C1\C\C1=C(\CC)SC | 323 ± 9 |